Computed reactions, easiest found (gas phase, electronic energies; reactants and products apart; closed-shell steps only; ±0.7 kcal/mol)

reaction, barrier, reaction energy (kcal/mol)
C[Si](C)(C)CN=C=S.NO>>C[Si](C)(C)C/N=C(/S)ON  42.2  5.0
C[Si](C)(C)CN=C=S.NO>>C.C[Si](C)(CN=C=S)ON  46.1  -24.7